Computed reactant, transition state and product (gas phase, no zero-point energy; machine-learned potential, ±0.7 kcal/mol)

C=C=CCC(C)(NC)OC → C=C=CC/C(C)=N/C.CO (loss of methanol)

Reactant (Å):
C 3.59 -0.17 -2.10
C 2.40 -0.58 -1.72
C 1.22 -0.99 -1.35
C 0.02 -0.08 -1.24
C -0.57 -0.02 0.17
C 0.48 0.41 1.19
N -1.08 -1.33 0.49
C -1.66 -1.46 1.82
O -1.69 0.88 0.16
C -1.41 2.26 0.11
H 4.30 0.20 -1.38
H 3.88 -0.19 -3.14
H 1.07 -2.02 -1.07
H -0.77 -0.44 -1.90
H 0.30 0.92 -1.57
H 1.19 -0.40 1.34
H 1.02 1.28 0.84
H 0.01 0.65 2.15
H -1.79 -1.55 -0.20
H -0.87 -1.49 2.57
H -2.36 -0.66 2.08
H -2.19 -2.41 1.87
H -2.37 2.76 0.04
H -0.80 2.54 -0.75
H -0.91 2.60 1.02

Transition state (Å), 49.3 kcal/mol above it:
C 3.95 -0.02 -1.80
C 2.76 -0.48 -1.54
C 1.55 -0.93 -1.31
C 0.37 -0.04 -1.00
C -0.06 -0.27 0.42
C 0.83 0.18 1.52
N -1.07 -1.07 0.64
C -1.52 -1.36 1.99
O -1.99 0.93 -0.10
C -2.55 1.97 -0.81
H 4.68 0.13 -1.01
H 4.25 0.23 -2.81
H 1.38 -2.00 -1.33
H -0.47 -0.26 -1.66
H 0.64 1.01 -1.12
H 1.38 -0.67 1.94
H 1.56 0.90 1.15
H 0.24 0.63 2.32
H -1.83 -0.73 -0.01
H -0.70 -1.75 2.59
H -1.92 -0.45 2.45
H -2.30 -2.10 1.94
H -3.62 1.80 -1.02
H -2.07 2.13 -1.79
H -2.49 2.93 -0.26

Product (Å), at 5.2 kcal/mol:
C 4.06 0.40 -1.73
C 2.84 0.01 -1.47
C 1.61 -0.35 -1.22
C 0.56 0.57 -0.64
C 0.21 0.16 0.76
C 1.29 0.26 1.80
N -0.97 -0.25 0.99
C -1.31 -0.66 2.35
O -3.27 -0.70 -0.66
C -3.27 0.18 -1.76
H 4.84 0.32 -0.97
H 4.33 0.79 -2.70
H 1.31 -1.38 -1.41
H -0.34 0.54 -1.25
H 0.95 1.59 -0.64
H 1.53 -0.73 2.20
H 2.20 0.68 1.38
H 0.97 0.87 2.64
H -2.45 -0.54 -0.16
H -0.62 -1.42 2.73
H -1.28 0.19 3.03
H -2.31 -1.07 2.36
H -4.25 0.12 -2.23
H -2.52 -0.09 -2.51
H -3.10 1.22 -1.46

Bond lengths, start to saddle to product (Å; atoms in order): C5–O9 1.44, 2.33, 3.85; N7–H19 1.01, 1.06, 1.90; O9–H19 2.46, 1.66, 0.97